Computed activation energies (gas phase, no zero-point energy; relative to separate molecules; closed-shell steps only; machine-learned potential)

Cl.ClC/C=C/C1CO1
  ClCC[C@@H](Cl)[C@H]1CO1   Ea = 40 ± 1 kcal/mol
  ClC[C@@H](Cl)C[C@@H]1CO1   Ea = 40 ± 1 kcal/mol
  ClCC[C@@H](Cl)[C@@H]1CO1   Ea = 40 ± 1 kcal/mol
  ClC[C@@H](Cl)C[C@H]1CO1   Ea = 41 ± 1 kcal/mol

---

C[C@@H]1OC[C@@H](N)[C@@H](C)S1
  CC=O.C[C@H]1S[C@H]1CN   Ea = 70 ± 1 kcal/mol
  C=CS[C@H](C)[C@H](N)CO   Ea = 71 ± 1 kcal/mol
  C=C(N)[C@@H](C)S[C@H](C)O   Ea = 82 ± 1 kcal/mol
  CCSC(C)OCC=N   Ea = 102 ± 1 kcal/mol

---

C=CC(C)/C=C\NC
  CC/C(C)=C\C=N\C   Ea = 61 ± 1 kcal/mol
  C/C=C(/C)C/C=N/C   Ea = 64 ± 1 kcal/mol

---

O=[N+]([O-])/C=C\CCl.[N-]=[N+]=N
  O=[N+]([O-])[C@@H]1N=NN[C@@H]1CCl   Ea = 17 ± 1 kcal/mol

---

CC/C(=N/C)C(C)CNC
  CC[C@@H]1N(C)[C@]1(C)CNC   Ea = 83 ± 2 kcal/mol

---

CC[C@@H]1[C@H](N)OP1O
  CC/C=C\N.O=PO   Ea = 19 ± 1 kcal/mol
  CC[C@@H](P=O)[C@H](N)O   Ea = 40 ± 1 kcal/mol
  CC/C=P/O.NC=O   Ea = 51 ± 1 kcal/mol
  CCCC(N)OP=O   Ea = 61 ± 1 kcal/mol